Lowest calculated barriers found (gas phase, no zero-point energy; products apart; closed-shell steps only)

From COC#C/C=C\F
- C=[O+]/[C-]=C/C=C\F: barrier 65 ± 1 kcal/mol, ΔE = 41 ± 1 kcal/mol
- FCC=C=C1CO1: barrier 83 ± 1 kcal/mol, ΔE = 8 ± 1 kcal/mol


From C[C@@H](N)[C@@]1(N)CN(C)C[C@@H]1O
- C[C@@H](N)[C@@H](N)CN(C)CC=O: barrier 89 ± 1 kcal/mol, ΔE = 15 ± 1 kcal/mol
- CC=N.CN1C[C@@H](N)[C@@H](O)C1: barrier 105 ± 1 kcal/mol, ΔE = 22 ± 1 kcal/mol


From C=C=C=C(CC)N(O)[SiH3]
- C=C=C([SiH3])/C(CC)=N/O: barrier 16 ± 1 kcal/mol, ΔE = -19 ± 1 kcal/mol
- C=C=C=C(CC)N[SiH2]O: barrier 32 ± 2 kcal/mol, ΔE = -85 ± 1 kcal/mol
- CC#C/C(CC)=[N+](\[O-])[SiH3]: barrier 35 ± 1 kcal/mol, ΔE = -11 ± 1 kcal/mol
- CC#C/C(=C\C)N(O)[SiH3]: barrier 57 ± 1 kcal/mol, ΔE = -11 ± 1 kcal/mol
- C=C.C=CC#CN(O)[SiH3]: barrier 59 ± 1 kcal/mol, ΔE = 26 ± 1 kcal/mol